Calculated reaction energies (gas phase, electronic energies; relative to separate molecules; products apart, ions in contact; closed-shell steps only)

Reactant: CC[C@](C)(O)OC[C@@](C)(N)Br
Product: CCC(C)(O)OCC(C)=[NH2+].[Br-]
Reaction energy: +8.1 ± 0.8 kcal/mol

Reactant: CC[C@](C)(O)OC[C@@](C)(N)Br
Product: CC(N)(Br)CO.CCC(C)=O
Reaction energy: +8.7 ± 0.8 kcal/mol

Reactant: CC[C@](C)(O)OC[C@@](C)(N)Br
Product: C/C=C(\C)OCC(C)(N)Br.O
Reaction energy: +18.3 ± 0.8 kcal/mol

Reactant: CC[C@](C)(O)OC[C@@](C)(N)Br
Product: Br.C=C(N)COC(C)(O)CC
Reaction energy: +24.7 ± 0.8 kcal/mol

Reactant: CC[C@](C)(O)OC[C@@](C)(N)Br
Product: C.CCC(=O)OCC(C)(N)Br
Reaction energy: -4.1 ± 0.8 kcal/mol

Reactant: CC[C@](C)(O)OC[C@@](C)(N)Br
Product: C=C(CC)OCC(C)(N)Br.O
Reaction energy: +26.4 ± 0.8 kcal/mol

Reactant: [N-]=[N+]=NCc1ccc(F)cc1
Product: N#N.N=Cc1ccc(F)cc1
Reaction energy: -55.2 ± 0.8 kcal/mol

Reactant: [N-]=[N+]=NCc1ccc(F)cc1
Product: C=Nc1ccc(F)cc1.N#N
Reaction energy: -44.3 ± 0.8 kcal/mol

Reactant: [N-]=[N+]=NCc1ccc(F)cc1
Product: C=C1C=CC(F)=CC1N=[N+]=[N-]
Reaction energy: +29.2 ± 0.8 kcal/mol

Reactant: [N-]=[N+]=NCc1ccc(F)cc1
Product: N=N/N=C\c1ccc(F)cc1
Reaction energy: +11.6 ± 0.8 kcal/mol

Reactant: [N-]=[N+]=NCc1ccc(F)cc1
Product: [N-]=[N+]=N[C@]12C=CC(F)=C[C@H]1C2
Reaction energy: +34.8 ± 0.8 kcal/mol

Reactant: NO.SCC1CCC1
Product: NSCC1CCC1.O
Reaction energy: -36.2 ± 0.6 kcal/mol

Reactant: NO.SCC1CCC1
Product: NCCC(CO)CS
Reaction energy: -55.1 ± 0.6 kcal/mol

Reactant: CCS.P
Product: CCS[PH4]
Reaction energy: +26.3 ± 0.3 kcal/mol

Reactant: CCS.P
Product: CCSP.[H][H]
Reaction energy: +1.7 ± 0.3 kcal/mol

Reactant: NN(C(=S)OCOO)N(O)Br
Product: N/[N+](=N\O)C(=S)OCOO.[Br-]
Reaction energy: +2.6 ± 0.8 kcal/mol

Reactant: NN(C(=S)OCOO)N(O)Br
Product: C=O.NN(C(=O)SO)N(O)Br
Reaction energy: -44.8 ± 0.8 kcal/mol

Reactant: NN(C(=S)OCOO)N(O)Br
Product: NN(N(O)Br)C1(S)OCOO1
Reaction energy: +4.9 ± 0.8 kcal/mol

Reactant: C=CCCCC(=O)CC
Product: C=CC.C=CC(=O)CC
Reaction energy: +23.4 ± 0.4 kcal/mol

Reactant: C=CCCCC(=O)CC
Product: CCC1=CCCC(C)O1
Reaction energy: -6.3 ± 0.4 kcal/mol

Reactant: C=CCCCC(=O)CC
Product: C=CCC=C.CCC=O
Reaction energy: +31.0 ± 0.4 kcal/mol

Reactant: C=CCCCC(=O)CC
Product: C=C.C=CCCCC=O
Reaction energy: +33.0 ± 0.4 kcal/mol

Reactant: C=CCCCC(=O)CC
Product: C=CCCC=C=O.CC
Reaction energy: +29.5 ± 0.4 kcal/mol

Reactant: BCC(C)(O)CO
Product: C.O=C1C[BH2-][OH+]C1
Reaction energy: +0.2 ± 0.5 kcal/mol

Reactant: BCC(C)(O)CO
Product: BCC(=O)CO.C
Reaction energy: +7.5 ± 0.5 kcal/mol

Reactant: C=CC(=C)C.C=CCS
Product: CC1=CCCC(CS)C1
Reaction energy: -44.2 ± 0.6 kcal/mol

Reactant: C=CC(=C)C.C=CCS
Product: C=CCSCC=C(C)C
Reaction energy: -21.3 ± 0.6 kcal/mol

Reactant: C=CC(=C)C.C=CCS
Product: C=CC(C)(C)C/C=C\S
Reaction energy: -21.9 ± 0.6 kcal/mol